[4+2] cycloaddition, calculated barrier (gas phase, electronic energies; relative to separate molecules; ±3 kJ/mol)

barrier in kJ/mol
- C=C=C=NC=S.SC=C=CCl → C=C=C1N=CS/C(=C/Cl)C1S: 31
- C=C(O)N=C=N.NCC(=O)CCl → N=C1N=C(O)CC(CN)(CCl)O1: 43
- C=NC(C)S.OC1=CCC=C1 → C[C@H](S)N1C[C@@H]2C[C@H]1C=C2O: 79
- C1=CC2(CN2)O1.C=C1C=C(C)N1 → C[C@]12C=C(C[C@@H]3O[C@@]4(CN4)[C@@H]31)N2: 96
- C1=CC2(CN2)O1.C=C1C=C(C)N1 → C[C@]12C=C(C[C@H]3O[C@@]4(CN4)[C@H]31)N2: 108
- C=CC(=S)CC.C=NC(=O)O → C=CC1(CC)CN=C(O)OS1: 113
- C=CC(=N)SC.O=C1C=C1 → CSC(=N)[C@H]1C[C@H]2C=C2O1: 126
- C=N/C(C)=C\Cl.N/C=C(\O)PCl → CC1=NC[C@H](N)[C@@](O)(PCl)[C@H]1Cl: 135
- CC#CC#CBr.CC(=O)/C=C/S → CC1=C=C=C(Br)OC1(C)/C=C/S: 145
- O=C1C=C1.O=C1CNCO1 → C1=C2O[C@]3(CNCO3)O[C@H]12: 150
- C=C(Cl)C(C)F.O=C=NC(=O)S → C[C@H](F)[C@]1(Cl)COC(S)=NC1=O: 158
- C=NC(=N)Cl.FC1=NSCO1 → FC12NC(Cl)=NCN1SCO2: 160